Lowest calculated barriers found (electronic energies, gas phase; reactants and products apart; closed-shell steps only; machine-learned potential)

CSC(=O)C(=O)O
1. CS[C]O.O=C=O; Ea = 151 ± 2 kJ/mol   ΔE 159 ± 2 kJ/mol
2. COC(=S)C(=O)O; Ea = 285 ± 2 kJ/mol   ΔE 73 ± 2 kJ/mol

* * *

Cc1ccc(C(=C=O)CCO)cc1
1. Cc1ccc(C2CCOC2=O)cc1; Ea = 197 ± 2 kJ/mol   ΔE -127 ± 2 kJ/mol
2. CC1=CCC2(C=C1)OCCC2=C=O; Ea = 295 ± 2 kJ/mol   ΔE 104 ± 2 kJ/mol

* * *

C=CC(C)(COC)C(=C)N
1. C#C.COC/C(C)=C(\C)N; Ea = 277 ± 3 kJ/mol   ΔE 154 ± 3 kJ/mol
2. [CH-]=C([NH3+])C(C)(C=C)COC; Ea = 323 ± 3 kJ/mol   ΔE 298 ± 3 kJ/mol
3. C=C(N)[C@]1(C)COC[C@@H]1C; Ea = 392 ± 3 kJ/mol   ΔE -84 ± 3 kJ/mol

* * *

C=C(O)/N=C\Cl.O=C1NON1Br
1. OC1=N[C@H](Cl)[C@@]2(NON2Br)OC1; Ea = 152 ± 4 kJ/mol   ΔE -83 ± 4 kJ/mol

* * *

C=C(C)CC=C=O.N
1. C=C(C)C/C=C(\N)O; Ea = 107 ± 2 kJ/mol   ΔE -66 ± 2 kJ/mol
2. C=C(C)CCC(N)=O; Ea = 177 ± 2 kJ/mol   ΔE -159 ± 2 kJ/mol

* * *

C/N=C\C(=O)O.ClC1=CCS[C]1
1. O=C(O)/C=N\CC1SCC=C1Cl; Ea = 50 ± 4 kJ/mol   ΔE -254 ± 4 kJ/mol
2. C/N=C\C(=O)OC1=C(Cl)CCS1; Ea = 130 ± 4 kJ/mol   ΔE -188 ± 4 kJ/mol

* * *

COC/C(Cl)=C\Br
1. C=C(Cl)CBr.C=O; Ea = 210 ± 2 kJ/mol   ΔE 28 ± 2 kJ/mol
2. COC=C=CBr.Cl; Ea = 324 ± 2 kJ/mol   ΔE 109 ± 2 kJ/mol
3. COCC#CBr.Cl; Ea = 339 ± 2 kJ/mol   ΔE 152 ± 2 kJ/mol
4. ClC1(CBr)COC1; Ea = 431 ± 2 kJ/mol   ΔE -14 ± 2 kJ/mol

* * *

CC(=C=O)C(C)(C)C
1. CC1(C)CC1(C)C=O; Ea = 254 ± 8 kJ/mol   ΔE 16 ± 1 kJ/mol
2. C=C(C)C.CC#CO; Ea = 288 ± 1 kJ/mol   ΔE 219 ± 1 kJ/mol
3. C=C(C=O)C(C)(C)C; Ea = 297 ± 1 kJ/mol   ΔE -9 ± 1 kJ/mol
4. CC(C)(C)C1CC1=O; Ea = 305 ± 1 kJ/mol   ΔE 79 ± 1 kJ/mol
5. CC(=O)C(C)=C(C)C; Ea = 327 ± 1 kJ/mol   ΔE -23 ± 1 kJ/mol
6. CC1=C(O)CC1(C)C; Ea = 347 ± 2 kJ/mol   ΔE 36 ± 1 kJ/mol
7. C=C(C)C.CC=C=O; Ea = 353 ± 1 kJ/mol   ΔE 98 ± 1 kJ/mol
8. CC(C)(C)C1=C(O)C1; Ea = 398 ± 2 kJ/mol   ΔE 163 ± 1 kJ/mol
9. COC#CC(C)(C)C; Ea = 445 ± 1 kJ/mol   ΔE 168 ± 1 kJ/mol

* * *

CC/C(Br)=C(/C)NC
1. Br.CC=C=C(C)NC; Ea = 271 ± 2 kJ/mol   ΔE 127 ± 3 kJ/mol
2. C.C=C(Br)/C(C)=N/C; Ea = 283 ± 2 kJ/mol   ΔE 72 ± 2 kJ/mol

* * *

COCCC(=C=O)CN
1. NCC1(C=O)CCOC1; Ea = 222 ± 3 kJ/mol   ΔE -80 ± 3 kJ/mol
2. COCCC1CNC1=O; Ea = 271 ± 3 kJ/mol   ΔE -76 ± 3 kJ/mol
3. COCCC1=C(O)NC1; Ea = 276 ± 3 kJ/mol   ΔE 56 ± 3 kJ/mol
4. C=CC(=C=O)CN.CO; Ea = 292 ± 3 kJ/mol   ΔE 56 ± 3 kJ/mol

* * *

C=CO.CC#CCC=C=O
1. CC#CCCC(=O)CC=O; Ea = 100 ± 2 kJ/mol   ΔE -158 ± 2 kJ/mol
2. CC#C/C=C/C(=O)CCO; Ea = 144 ± 9 kJ/mol   ΔE -139 ± 2 kJ/mol

* * *

CC(F)=C=O.P
1. CC(F)(P)C=O; Ea = 121 ± 2 kJ/mol   ΔE -155 ± 2 kJ/mol